Loss of ethanol: 5 computed examples (gas phase, no zero-point energy; products apart; closed-shell steps only; from a machine-learned potential, ±0.6 kcal/mol)

(reaction energy, barrier; kcal/mol)
CCO[C@@](N)(O)[C@H](C)CC → CCC(C)C(N)=O.CCO: -3, 34
CCOC(O)(Cl)Cl → CCO.O=C(Cl)Cl: 7, 43
CCO[C@@](N)(O)[C@H](C)CC → CCC(C)C(=N)O.CCO: 8, 48
CCO/N=C/ON → CCO.N#CON: -12, 60
CCOC(C)(C=O)SC → C=C(C=O)SC.CCO: 15, 64